[1,5] shift of a group: 11 computed examples (gas phase, no zero-point energy; closed-shell steps only; from a machine-learned potential)

reaction energy in kcal/mol
- C#C/C(=N\SS)NCC → CCNC(=C=CS)N=S: 23.2 ± 2.1
- NSC[SiH]1C=CC(CO)=C1 → NSCC1C=C(CO)C=[SiH]1: 29.1 ± 0.7
- C=CC(C)=C=C(C)S → CC#C/C(C)=C\CS: -1.4 ± 0.6
- O=C=C=C(O)C=C=CCO → C#C/C=C(/O)C(=C=O)CO: -5.2 ± 0.4
- CC1CC=C(Cl)C(N)=N1 → CC1CC=NC(N)=C1Cl: 4.0 ± 0.6
- C=C/C(=N\C[SiH3])OC(N)=O → C=N/C(=C\C[SiH3])OC(N)=O: 0.6 ± 0.7
- C=C(F)/C(=C\NO)CC → CC/C(C=N)=C(\F)CO: -33.9 ± 0.6
- C/C(C(F)=S)=C(\Cl)ON → C/C(C(=O)Cl)=C(\F)SN: -43.3 ± 0.6
- C=CC1=C(NC)C(C)NC1 → CC/C=C1/CNC(C)C1=N: -7.3 ± 0.7
- C=NC(=C)C=C=C(N=C)NC → C#C/C(=N\CC(=C)N=C)NC: -5.4 ± 0.8
- CO/N=C(/C)C(=O)SC → CO/C(SC)=C(/C)N=O: 29.8 ± 0.6